Loss of acetylene, calculated barrier (electronic energies, gas phase; closed-shell steps only; ±0.019 eV)

(barrier; eV)
C=CC(N)(F)N=C>>C#C.C/N=C(/N)F  2.95
C=C/C(=C\C)N=C=O>>C#C.CC=C=NC=O  4.27
C#COC(=O)OCOC=C>>C#C.C#COC(=O)OCO  3.74
C#C/C(C=C)=C\C>>C#C.C=C=C=CC  3.46